Computed activation energies (gas phase, electronic energies; relative to separate molecules; closed-shell steps only)

C=C(C)C(=C=N)C#C/N=N/C
→ C=C(C)C1=C=C=NN(C)C1=N: barrier 42.1 ± 0.8 kcal/mol
→ C=C(C)C1(C#C/N=N/C)C=N1: barrier 60.5 ± 0.8 kcal/mol

---

CPC(C)(Cl)CO
→ C=C(CO)PC.Cl: barrier 41.9 ± 0.5 kcal/mol
→ C/P=C(/C)CO.Cl: barrier 45.4 ± 0.5 kcal/mol
→ CP/C(C)=C/O.Cl: barrier 46.4 ± 0.5 kcal/mol
→ C=C(C)Cl.CPO: barrier 63.1 ± 0.5 kcal/mol
→ CPC(CO)CCl: barrier 63.7 ± 0.6 kcal/mol
→ C/P=C(/C)Cl.CO: barrier 82.7 ± 2.1 kcal/mol
→ C=O.CPC(C)Cl: barrier 96.7 ± 0.5 kcal/mol

---

NOC(F)C=S.O=C1C=NC1Cl
→ NO[C@@H](F)[C@@H](S)[C@@H]1N=C(Cl)C1=O: barrier 22.9 ± 0.8 kcal/mol
→ NO/C(F)=C\SN1CC(=O)C1Cl: barrier 26.0 ± 0.8 kcal/mol
→ NO/C(F)=C\SO[C@@H]1C=N[C@@H]1Cl: barrier 44.9 ± 0.9 kcal/mol

---

CO/C([S-])=N/CC(F)(F)F
→ CN(CC(F)(F)F)C([O-])=S: barrier 56.8 ± 0.7 kcal/mol
→ CS/C([O-])=N\CC(F)(F)F: barrier 59.2 ± 0.7 kcal/mol
→ [CH2-][OH+]/C([S-])=N/CC(F)(F)F: barrier 85.6 ± 0.7 kcal/mol

---

C[C@@]1(N)C[C@]12CN2
→ CC(=N)CC(C)=N: barrier 42.0 ± 2.1 kcal/mol
→ C[C@@]1([NH3+])[CH-][C@]12CN2: barrier 71.3 ± 0.5 kcal/mol
→ C=C1CC12CN2.N: barrier 77.0 ± 0.5 kcal/mol
→ CC1(N)C=C1CN: barrier 82.7 ± 0.5 kcal/mol

---

N#CC(=O)N1NN1.NC/C=C/CF
→ N#CC(O)(NC/C=C/CF)N1NN1: barrier 19.3 ± 0.9 kcal/mol
→ N/C=C/C(CF)/N=C/C(=O)N1NN1: barrier 31.3 ± 0.9 kcal/mol
→ N=C(C(=O)N1NN1)C(/C=C\F)CN: barrier 32.6 ± 0.9 kcal/mol
→ N#CC(=O)N1NN1C(CN)CCF: barrier 63.5 ± 0.9 kcal/mol

---

C[C@@H]1OCC[C@H]1N
→ C=CC(N)CCO: barrier 66.6 ± 0.5 kcal/mol
→ CC1=CCCO1.N: barrier 78.4 ± 0.5 kcal/mol
→ C/C=C(\N)CCO: barrier 84.9 ± 0.5 kcal/mol
→ C=C[C@@H](N)[C@H](C)O: barrier 85.2 ± 0.5 kcal/mol
→ CCC(N)C(C)=O: barrier 87.3 ± 2.1 kcal/mol
→ CCOC(C)C=N: barrier 96.6 ± 0.5 kcal/mol
→ C[C@H]1CCO[C@@H]1N: barrier 114.8 ± 0.6 kcal/mol

---

CCSC1(Cl)CO1
→ CCSC(Cl)C=O: barrier 42.7 ± 0.5 kcal/mol
→ CCSCC(=O)Cl: barrier 50.7 ± 0.5 kcal/mol